Computed activation energies (electronic energies, gas phase; relative to separate molecules)

O=C(CC1CO1)OP(=O)(O)O

| product | barrier (kJ/mol) | kind |
|---|---|---|
| O=C=CC1CO1.O=P(O)(O)O | 182 ± 3 |  |
| O=C(CC1CO1)OP(=O)([O-])[OH2+] | 199 ± 3 | [1,3] hydrogen shift |
| O=C(/C=C\CO)OP(=O)(O)O | 225 ± 3 |  |
| O=C1CC(O)COP(=O)(O)O1 | 234 ± 3 |  |
| CC(=O)CC(=O)OP(=O)(O)O | 259 ± 9 |  |
| O=CCCC(=O)OP(=O)(O)O | 259 ± 9 |  |
| O=P(O)(O)O/C(O)=C\C1CO1 | 324 ± 3 | [1,3] hydrogen shift |

C1C[Si]12CC2.SN1CNCO1

| product | barrier (kJ/mol) | kind |
|---|---|---|
| CC[Si]1(SN2CNCO2)CC1 | 82 ± 9 |  |

OB(O)CO/C=C/CF

| product | barrier (kJ/mol) | kind |
|---|---|---|
| OB1COC(CCF)O1 | 193 ± 3 |  |
| OB1COCC(CF)O1 | 340 ± 3 |  |
| C=C=COCB(O)O.F | 345 ± 3 | loss of hydrogen fluoride |

COCC1=COC1=O

| product | barrier (kJ/mol) | kind |
|---|---|---|
| COCC(=C=O)C=O | 13 ± 1 | ring opening |
| C#CCOC.O=C=O | 177 ± 2 | retro-[2+2] cycloaddition |
| C=C1COC1=O.C=O | 182 ± 1 | loss of formaldehyde |